Calculated reactions, lowest barriers found (gas phase, no zero-point energy; closed-shell steps only)

{"reactant": "C#CCC(=O)CC(C)C", "reactions_kj_mol": [{"product": "CC(C)Cc1ccco1", "barrier": 247, "reaction_energy": -127, "error": 2}, {"product": "C=C=CC(=O)CC(C)C", "barrier": 257, "reaction_energy": -18, "error": 2, "type": "[1,3] shift of a group"}, {"product": "CC(C)CC1C=C=CO1", "barrier": 276, "reaction_energy": 175, "error": 2}, {"product": "C#C/C=C(\\O)CC(C)C", "barrier": 282, "reaction_energy": 8, "error": 2, "type": "[1,3] hydrogen shift"}, {"product": "C#CC/C(O)=C/C(C)C", "barrier": 312, "reaction_energy": 43, "error": 2, "type": "[1,3] hydrogen shift"}]}

---

{"reactant": "C=C/C(CC)=C(\\Cl)OC", "reactions_kj_mol": [{"product": "CCC1=CCC1(Cl)OC", "barrier": 193, "reaction_energy": 21, "error": 3, "type": "ring closure (ring of 4)"}, {"product": "C=CC(C)(CC)C(=O)Cl", "barrier": 205, "reaction_energy": -106, "error": 9, "type": "[1,3] shift of a group"}]}